Calculated barriers for different R in [R]C(=O)C1CC1 ([1,3] shift of a group) (gas phase, electronic energies; closed-shell steps only; lowest routes found)

R = dihydroxyboryl: O=C(B(O)O)C1CC1 → OB(O)C1=CCCO1

barrier, reaction energy (kJ/mol)
R = aminomethyl, 249 ± 2, -3 ± 2
R = silyl, 206 ± 2, -37 ± 2
R = hydroxy, 267 ± 8, 62 ± 1
R = methoxy, 271 ± 8, 64 ± 1
R = dihydroxyboryl, 222 ± 2, -28 ± 2
R = H, 225 ± 1, -15 ± 1
R = chloromethyl, 231 ± 2, -11 ± 2
R = cyano, 222 ± 2, -22 ± 2
R = trimethylsilyl, 210 ± 3, -36 ± 3